Easiest computed reactions found for C[Si](C)(C)/C=C/CCl, by partner (gas phase, electronic energies; relative to separate molecules; products apart, ions in contact; closed-shell steps only; machine-learned potential, ±0.8 kcal/mol)

| partner | products | barrier (kcal/mol) | reaction energy (kcal/mol) |
|---|---|---|---|
| methylborane | C=CC[Si](C)(C)C.CBCl | 10.3 | -38.8 |
| hydroxyborane | C[Si](C)(C)CC(BO)CCl | 12.8 | -31.4 |
| acetic acid | CC(=O)OC(CCl)C[Si](C)(C)C | 29.7 | -16.5 |
| formic acid | C[Si](C)(C)CC(CCl)OC=O | 30.1 | -16.0 |
| boron trifluoride | C[Si](C)(C)F.FB(F)/C=C/CCl | 30.1 | -7.7 |
| hydrogen chloride | C[Si](C)(C)CC(Cl)CCl | 36.2 | -19.2 |
| methyl vinyl ether | COCCC(/C=C/Cl)[Si](C)(C)C | 40.0 | -18.6 |
| methyl hydroperoxide | C[O+](O)C/C=C/[Si](C)(C)C.[Cl-] | 42.2 | +20.4 |
| hydroxylamine | C[Si](C)(C)CC(CCl)NO | 42.7 | -23.7 |